Calculated relative energies of isomers, eV (gas phase, electronic energies; best shapes found; machine-learned potential)

[NH2+]=C1OCC1O < O=C1[NH2+]CC1O < NC(C#[O+])CO < [NH2+]=C1OC1CO < NC(=O)C1C[OH+]1
0.00, 0.29 ± 0.02, 0.56 ± 0.02, 0.76 ± 0.02, 1.14 ± 0.02

---

CCC(=O)SCOC(F)(F)F < CCC(=S)OCOC(F)(F)F < C/C=C(\S)OCOC(F)(F)F
0.00, 0.41 ± 0.03, 1.10 ± 0.03

---

OCOc1ccccc1 < C1=C[C@@H]2OCO[C@H]2C=C1 < OCOC1=CC=C=CC1
0.00, 1.59 ± 0.02, 3.30 ± 0.02

---

C=CC(=C)C(=S)C(C)=O < CC(=O)C(=S)C1=CCC1 < CC(=O)/C(S)=C1/C=CC1 < C=C(O)C(=S)C1=CCC1
0.00, 0.16 ± 0.03, 0.20 ± 0.03, 0.39 ± 0.03

---

CSC(=O)CN < COC(=S)CN < COC1(N)CS1 ≈ CO[C@@H]1S[C@@H]1N
0.00, 0.63 ± 0.02, 1.06 ± 0.02, 1.06 ± 0.02

---

C=C(C)CSC(=O)CC#N < C=C1COC(S)(CC#N)C1 < C=C(C)COC(=S)CC#N < CC1=COC(=S)CC(=N)C1 < CC1(C)COC(=S)C=C=N1 < C=C(C)COC(=S)C1C=N1
0.00, 0.36 ± 0.03, 0.51 ± 0.03, 0.56 ± 0.03, 1.60 ± 0.03, 2.23 ± 0.03